Computed reactions, easiest found (gas phase, electronic energies; from a machine-learned potential)

product, barrier, reaction energy (kcal/mol)

Start: C=NC1=COCC(N)(C=O)S1
C=NC(=S)COCC(=N)C=O	44.5 ± 0.8	14.7 ± 0.8
C=N/C(S)=C/OCC(=N)C=O	44.9 ± 2.1	16.4 ± 0.8
N[C@@]1(C=O)CO[C@H]2CN=C2S1	45.3 ± 0.8	11.6 ± 0.8
N[C@@]12CO[C@@H]3C(=NCO[C@@H]31)S2	45.4 ± 0.8	32.7 ± 0.8
C=NC(=S)CO/C=C(/N)C=O	65.7 ± 0.8	14.1 ± 0.8
C/N=C1\S[C@@]2(N)CO[C@@H]1C2=O	68.7 ± 2.1	-10.3 ± 0.8